Calculated reaction energies (electronic energies, gas phase; relative to separate molecules; machine-learned potential, ±0.7 kcal/mol)

From N#C[C@@]1(F)O[C@@H](O)C[C@@H]1Br
  N#C[C@](O)(F)[C@@H](Br)CC=O   ΔE 6.0 kcal/mol
  N=C1O[C@H]2C[C@H](Br)[C@]1(F)O2   ΔE 4.8 kcal/mol
  C[C@H](Br)[C@@](F)(C#N)OC=O   ΔE 1.8 kcal/mol


From N/C(=C1\NO1)C(Br)CCCO
  N=C([O-])C(=[NH2+])C(Br)CCCO   ΔE -59.2 kcal/mol


From CNCSN=O.O=Cc1ccon1
  CN(CSN=O)C(O)c1ccon1   ΔE -13.2 kcal/mol
  O=CC1=NOC(CNCSN=O)C1   ΔE -8.9 kcal/mol